[1,3] hydrogen shift, calculated barrier and reaction energy (electronic energies, gas phase; reactants and products apart; closed-shell steps only; machine-learned potential)

barrier, reaction energy in eV
CN(O)/C(S)=N/N → C[NH+](O)/C([S-])=N/N: 1.13 ± 0.02, 0.06 ± 0.02
CCC(=N)NC(C)C → CC/C(N)=N\C(C)C: 2.01 ± 0.02, 0.09 ± 0.02
CNC(C)(O)/N=C/N → CNC(C)(O)NC=N: 2.15 ± 0.02, -0.02 ± 0.02
C/N=C/NC(C)(C)NO → CN/C=N/C(C)(C)NO: 2.20 ± 0.03, 0.13 ± 0.03
NCC(=O)CNC=O → NCC(=O)C/N=C/O: 2.20 ± 0.03, 0.60 ± 0.02
C=C(C#N)CN.Oc1cnon1 → C=C(C#N)CN.O=c1cno[nH]1: 2.68 ± 0.04, 0.37 ± 0.04
COC(N)CC(C)=O → C=C(O)CC(N)OC: 2.99 ± 0.03, 0.53 ± 0.02
CC(S)SN(C)CC=O → CC(S)SN(C)/C=C/O: 3.00 ± 0.03, 0.35 ± 0.03
O=C1COCC2(CO2)O1 → OC1=COCC2(CO2)O1: 3.21 ± 0.02, 0.87 ± 0.02
CC(C)(C)C1CC1=O → CC(C)(C)C1C=C1O: 3.65 ± 0.02, 0.94 ± 0.01